Partners for COC(=O)/C=C/C1CO1: lowest calculated barriers found (electronic energies, gas phase; reactants and products apart; closed-shell steps only; from a machine-learned potential)

| partner | products | barrier (kJ/mol) | reaction energy (kJ/mol) |
|---|---|---|---|
| vinyl alcohol | COC(=O)[C@H](/C=C1/CO1)[C@@H](C)O | 176 ± 2 | -69 ± 2 |
| formonitrile oxide | COC(=O)[C@H]1C=NO[C@@H]1[C@H]1CO1 | 46 ± 4 | -173 ± 4 |
| N,N-dimethylvinylamine | C/N=C/C[C@H](C(=O)OC)[C@H](C)[C@H]1CO1 | 305 ± 9 | -134 ± 4 |
| hydrogen cyanide | CO/C(O)=C/[C@H](C#N)[C@@H]1CO1 | 169 ± 3 | -1 ± 3 |
| hydrogen chloride | CO[C@](O)(Cl)/C=C/[C@H]1CO1 | 88 ± 3 | +38 ± 3 |
| methylamine | CN[C@H](CC(=O)OC)[C@@H]1CO1 | 146 ± 3 | -71 ± 3 |
| water | CO/C(O)=C/[C@H](O)[C@H]1CO1 | 135 ± 2 | +44 ± 2 |
| pyridine | COC(=O)[C@H]1[C@H]([C@@H]2CO2)[C@@H]2C=C[C@H]1N=C2 | 116 ± 4 | -14 ± 4 |
| trimethylphosphine | CO/C(O)=C/[C@H](CP(C)C)[C@@H]1CO1 | 252 ± 4 | +20 ± 4 |
| ozone | COC(=O)[C@H]1OOO[C@@H]1[C@H]1CO1 | 22 ± 2 | -209 ± 2 |
| hydrogen fluoride | CO/C(O)=C/[C@H](F)[C@@H]1CO1 | 117 ± 3 | +50 ± 3 |
| imidazole | COC(=O)[C@H]1[C@H]([C@@H]2CO2)[C@H]2C=N[C@@H]1N2 | 92 ± 4 | -16 ± 4 |
| cyclopentadiene | COC1=C[C@H]([C@H]2CO2)[C@H]2CC=C[C@H]2O1 | 125 ± 9 | -20 ± 2 |
| silane | CO[SiH3].O=C/C=C/C1CO1 | 199 ± 3 | -49 ± 3 |
| hydrazine | CO/C(O)=C/[C@H](NN)[C@H]1CO1 | 88 ± 3 | +14 ± 3 |
| pyrrole | COC(=O)[C@H]1[C@H]([C@H]2CO2)[C@H]2C=C[C@@H]1N2 | 102 ± 4 | -12 ± 4 |